Computed reactions, easiest found (gas phase, electronic energies; relative to separate molecules; products apart, ions in contact; closed-shell steps only; machine-learned potential)

reaction, barrier, reaction energy (kcal/mol)
C=C1CC2C=C2C1=S>>C=C1CC=CC2=C1S2,18.0 ± 0.6,-10.8 ± 0.6
C=C1CC2C=C2C1=S>>C=C1C=CC(=C)C1=S,55.4 ± 0.6,-58.0 ± 0.6
C=C1CC2C=C2C1=S>>C=C=C.S=C=C1C=C1,70.5 ± 0.6,+54.9 ± 0.6
C=C1CC2C=C2C1=S>>C=C1CC=C=CC1=S,71.5 ± 0.7,-12.6 ± 0.6
C=C1CC2C=C2C1=S>>C=C1C[C@]23C=C2[C@]13S,81.2 ± 0.6,+38.9 ± 0.6
CN[C@H](O)[C@](N)(O)Cl>>CNC(O)C(N)=O.Cl,36.9 ± 0.6,-4.9 ± 0.6
CN[C@H](O)[C@](N)(O)Cl>>C/N=C\C(N)(O)Cl.O,59.6 ± 0.6,+22.2 ± 0.6
CN[C@H](O)[C@](N)(O)Cl>>C/N=C/C(=[NH2+])O.O.[Cl-],63.5 ± 0.6,+1.1 ± 0.6
CN[C@H](O)[C@](N)(O)Cl>>CNC(O)C(=N)Cl.O,70.8 ± 0.6,+15.6 ± 0.6
CN(F)C(=O)F>>C=NC(=O)F.F,55.4 ± 0.4,-31.4 ± 0.4
CN(F)C(=O)F>>C=NC(=[OH+])F.[F-],57.3 ± 0.4,+43.9 ± 0.5
CN(F)C(=O)F>>C=N.O=C(F)F,58.3 ± 0.4,-24.7 ± 0.4
CN(F)C(=O)F>>CN1OC1(F)F,59.7 ± 2.0,+10.9 ± 0.4
CN(F)C(=O)F>>CO/C(F)=N/F,77.0 ± 0.4,+19.1 ± 0.4
CN(F)C(=O)F>>CF.O=C=NF,92.9 ± 0.4,+37.8 ± 0.4
OC(F)N1CC1.S/C=C1/CN1>>F[C@H](O[C@H](S)[C@@H]1CN1)N1CC1,43.7 ± 0.8,-23.3 ± 0.8
COC(=O)C1=CC(F)C1>>C=C(/C=C/F)C(=O)OC,30.0 ± 0.6,-6.6 ± 0.6
COC(=O)C1=CC(F)C1>>C=O.O=C=C1CC(F)C1,68.0 ± 0.6,+34.5 ± 0.6
COC(=O)C1=CC(F)C1>>CO/C(O)=C1\C=C(F)C1,81.2 ± 0.6,+27.9 ± 0.6
COC(=O)C1=CC(F)C1>>COC(=O)C1=CC=C1.F,82.3 ± 0.6,+47.4 ± 0.6
COC(=O)C1=CC(F)C1>>CO.O=C=C1C=C(F)C1,93.4 ± 0.6,+46.6 ± 0.6
COC(=O)C1C=C(C#N)C1>>C=C(C#N)/C=C/C(=O)OC,32.7 ± 0.7,-11.9 ± 0.7
COC(=O)C1C=C(C#N)C1>>CO[C@]1(O)[C@H]2C(C#N)=C[C@H]21,69.5 ± 0.7,+46.1 ± 0.7
COC(=O)C1C=C(C#N)C1>>CO/C(O)=C1/C=C(C#N)C1,72.1 ± 0.7,+25.6 ± 0.7
COC(=O)C1C=C(C#N)C1>>N#C[C@H]1C[C@@H]2C(=O)OC[C@H]12,91.5 ± 0.7,-19.7 ± 0.7
COC(=O)C1C=C(C#N)C1>>COC(=O)C1=CC(=C=N)C1,95.7 ± 0.8,+25.0 ± 0.7
COC(=O)C1C=C(C#N)C1>>CO[C@H]1O[C@@H]2C(C#N)=C[C@H]12,98.3 ± 0.7,+38.8 ± 0.7
C1CSP1.FC1=NCCN1>>FC1NCCN1P1CCS1,42.4 ± 0.7,-28.1 ± 0.7
C1CSP1.FC1=NCCN1>>C1=NCCN1.FP1CCS1,55.8 ± 0.7,-25.5 ± 0.7
C=C=C(C#N)C#C/N=N/N>>C=C1C(C#N)=C=C=NN1N,54.0 ± 0.7,+29.0 ± 0.7